Computed barriers for different R in [R]C=CO[Si](C)(C)C (gas phase, no zero-point energy; products apart; closed-shell steps only; lowest routes found; machine-learned potential, ±0.6 kcal/mol)

R = vinyl: C=C/C=C/O[Si](C)(C)C → C#CC=C.C[Si](C)(C)O

| R | barrier (kcal/mol) | reaction energy (kcal/mol) |
|---|---|---|
| acetamido | 75 | 32 |
| mercapto | 75 | 29 |
| methylthio | 76 | 29 |
| silyl | 78 | 24 |
| amino | 78 | 28 |
| chloromethyl | 79 | 31 |
| propynyl | 80 | 27 |
| dimethylphosphino | 80 | 27 |
| trifluoromethyl | 80 | 38 |
| ethynyl | 81 | 29 |
| acetyl | 82 | 36 |
| fluoromethyl | 82 | 32 |
| ethyl | 84 | 27 |
| vinyl | 84 | 30 |
| hydroxymethyl | 84 | 30 |
| aminomethyl | 84 | 28 |